C=C(C)CF with 6 partners: lowest computed barriers found (gas phase, electronic energies; relative to separate molecules; ±0.6 kcal/mol)

| partner | products | barrier (kcal/mol) | reaction energy (kcal/mol) |
|---|---|---|---|
| dimethylborane | CB(C)CC(C)CF | 1 | -33 |
| ethanol | CCOC(C)(C)CF | 50 | -18 |
| imidazole | C[C@]1(CF)C[C@H]2C=N[C@@H]1N2 | 28 | -6 |
| 2-methoxybutadiene | COC1=CCCC(C)(CF)C1 | 26 | -44 |
| hydrogen bromide | CC(C)(Br)CF | 29 | -24 |
| pyrrole | C[C@]1(CF)C[C@H]2C=C[C@@H]1N2 | 29 | -5 |